Computed reactions, easiest found (electronic energies, gas phase; products apart; closed-shell steps only)

reaction, barrier, reaction energy (kJ/mol)
CC/C=C(\Br)CCC >> C=C.C=C(Br)CCC  250 ± 2  117 ± 2
CC/C=C(\Br)CCC >> Br.CCC=C=CCC  259 ± 2  135 ± 3
CC/C=C(\Br)CCC >> CCC[C@@]1(Br)C[C@@H]1C  373 ± 9  31 ± 2
CC/C=C(\Br)CCC >> CC[C@@H]1CCC[C@H]1Br  457 ± 2  -59 ± 2